Computed barriers for different R in [R]CN=C=O with ethanol (addition) (electronic energies, gas phase; relative to separate molecules; lowest routes found; ±3 kJ/mol)

R = trifluoromethoxy: CCO.O=C=NCOC(F)(F)F → CCO/C(O)=N\COC(F)(F)F

barrier, kJ/mol
CCO.O=C=NCCF → CCO/C(O)=N\CCF: 169
CCO.NC(=O)CN=C=O → CCO/C(O)=N\CC(N)=O: 164
CCO.O=C=NCCC(=O)O → CCO/C(O)=N\CCC(=O)O: 170
CC(=O)OCN=C=O.CCO → CCO/C(O)=N\COC(C)=O: 172
CCO.O=C=NCOC(F)(F)F → CCO/C(O)=N\COC(F)(F)F: 167
CC(=O)CN=C=O.CCO → CCO/C(O)=N\CC(C)=O: 173
C#CCN=C=O.CCO → C#CC/N=C(/O)OCC: 171
CCO.O=C=NCC1CO1 → CCO/C(O)=N\CC1CO1: 164
CCO.O=C=NCBr → CCO/C(O)=N\CBr: 154
C=CCCN=C=O.CCO → C=CCC/N=C(/O)OCC: 174